Calculated reactions (gas phase, electronic energies; reactants and products apart; closed-shell steps only; machine-learned potential)

reactant: NN1C=[C:1]([Cl:2])O[CH2:3]1
product: NN1C=[CH:1]O[CH:3]1[Cl:2]
bonds: broken C1–Cl2, C3–H4; formed C1–H4, Cl2–C3
barrier: 2.75 ± 0.02 eV
reaction energy: -0.51 ± 0.02 eV

reactant: Cl[C:2]1=CN([NH2:1])CO1
product: Cl[CH:2]1[CH-][N+](=[NH:1])CO1
bonds: broken N1–H3; formed C2–H3
barrier: 2.98 ± 0.02 eV
reaction energy: 0.19 ± 0.02 eV

reactant: NN1[CH:1]=C(Cl)O[CH2:2]1
product: NN1[CH2:1]C(Cl)=[O+][CH-:2]1
bonds: broken C2–H3; formed C1–H3
barrier: 3.03 ± 0.02 eV
reaction energy: 1.67 ± 0.02 eV

* * *

reactant: C[C@@H]1C[C@@H:1]([SiH3])[C@@H:2]1[Br:3]
product: CC1C[C:1]([SiH3])=[CH:2]1.[BrH:3]
bonds: broken C1–H4, C2–Br3; formed Br3–H4
barrier: 2.26 ± 0.02 eV
reaction energy: 1.02 ± 0.02 eV

reactant: C[C@@H:1]1[CH2:2][C@@H:3]([SiH3])[C@@H:4]1Br
product: C/[CH:1]=[CH:4]\Br.[SiH3][CH:3]=[CH2:2]
bonds: broken C1–C2, C3–C4
barrier: 2.82 ± 0.09 eV
reaction energy: 1.01 ± 0.02 eV

* * *

reactant: C1CO[C:1]2(N1)NC[S:2]2
product: C1CO/[C:1](=[NH+]/C[S-:2])N1
bonds: broken C1–S2
barrier: 0.51 ± 0.02 eV
reaction energy: -0.16 ± 0.03 eV

reactant: C1CO[C:1]2(N1)NC[S:2]2
product: C1CO/[C:1](=[NH+]\C[S-:2])N1
bonds: broken C1–S2
barrier: 0.58 ± 0.02 eV
reaction energy: 0.50 ± 0.02 eV

reactant: C1CO[C:1]2(N1)[NH:2][CH2:3][S:4]2
product: C1CO[C:1](=[S:4])N1.[NH:2]=[CH2:3]
bonds: broken C1–N2, C3–S4
barrier: 1.63 ± 0.03 eV
reaction energy: 0.10 ± 0.03 eV

reactant: C1C[O:1][C:2]2(N1)SC[NH:3]2
product: C(C[OH:1])N[C:2]1=[N:3]CS1
bonds: broken O1–C2, N3–H4; formed O1–H4
barrier: 1.91 ± 0.03 eV
reaction energy: -0.10 ± 0.03 eV

* * *

reactant: C[C@@:1]12CC[C@:2]1(C)[C@@H:3]2[NH:4][OH:5]
product: C[CH:1]1CC[C:2](C)=[CH:3]1.[NH:4]=[O:5]
bonds: broken C1–C2, C3–N4, O5–H6; formed C1–H6
barrier: 2.34 ± 0.03 eV
reaction energy: 0.08 ± 0.03 eV

reactant: C[C@@]12CC[C@:1]1(C)[C@@H:2]2N[OH:3]
product: C[C@@]1(/[CH:2]=[NH+]/[O-:3])CC[C@H:1]1C
bonds: broken C1–C2, O3–H4; formed C1–H4
barrier: 2.61 ± 0.03 eV
reaction energy: -0.31 ± 0.03 eV

reactant: C[C@@:1]12CC[C@:2]1(C)[C@@H]2[NH:3][OH:4]
product: C[C@@:1]1([OH:4])CC[C@@:2]2(C)[C@@H]1[NH:3]2
bonds: broken C1–C2, N3–O4; formed C1–O4, C2–N3
barrier: 2.87 ± 0.03 eV
reaction energy: -2.47 ± 0.03 eV

reactant: C[C@@]12CC[C@:1]1(C)[C@@H:2]2[NH:3]O
product: C[C@@]1(/[CH:2]=[N:3]/O)CC[C@H:1]1C
bonds: broken C1–C2, N3–H4; formed C1–H4
barrier: 3.60 ± 0.03 eV
reaction energy: -0.86 ± 0.03 eV

* * *

reactant: C[C:1](O)([OH:2])[O:3]c1ccccc1
product: C[C:1](O)=[O:2].c1ccc([OH:3])cc1
bonds: broken C1–O3, O2–H4; formed O3–H4
barrier: 1.40 ± 0.02 eV
reaction energy: -0.18 ± 0.02 eV

reactant: C[C:1](O)([OH:2])[O:3]c1cccc[cH:4]1
product: C1=CC(=[O:3])[CH2:4]C=C1.C[C:1](O)=[O:2]
bonds: broken C1–O3, O2–H5; formed C4–H5
barrier: 1.59 ± 0.02 eV
reaction energy: 0.64 ± 0.02 eV

reactant: C[C:1](Oc1ccccc1)([OH:2])[OH:3]
product: C[C:1](Oc1ccccc1)=[O:3].[OH2:2]
bonds: broken C1–O2, O3–H4; formed O2–H4
barrier: 1.85 ± 0.02 eV
reaction energy: -0.04 ± 0.02 eV

reactant: OC(O)(Oc1c[cH:3]cc[cH:2]1)[CH3:1]
product: OC1(O)OC2=C[CH2:3]C=C[CH:2]2[CH2:1]1
bonds: broken C1–H4; formed C1–C2, C3–H4
barrier: 4.48 ± 0.02 eV
reaction energy: 0.68 ± 0.02 eV

* * *

reactant: C[C:2]#CC(Cl)=[NH:3].C[C@@]12N[C@@]1(C)[CH2:1]2
product: C[C@]12N[C@@]1(C)[C@@H:1]2[C:2](C)=C=C(Cl)[NH2:3]
bonds: broken C1–H4; formed C1–C2, H4–N3
barrier: 3.28 ± 0.04 eV
reaction energy: -0.79 ± 0.04 eV